Lowest calculated barriers found (gas phase, no zero-point energy; products apart; machine-learned potential)

From C=NCC(=S)Cl

| product | barrier (kcal/mol) | reaction energy (kcal/mol) |
|---|---|---|
| C#N.C=C(S)Cl | 38.3 ± 0.4 | +6.0 ± 0.4 |
| ClC12CN1CS2 | 41.6 ± 2.0 | +18.4 ± 0.4 |
| ClC1C=NCS1 | 46.5 ± 0.4 | -20.4 ± 0.4 |
| C=NC=C=S.Cl | 48.4 ± 0.4 | +20.2 ± 0.4 |
| C=N/C=C(/S)Cl | 55.5 ± 0.4 | +2.4 ± 0.4 |
| C=NSC(=C)Cl | 58.4 ± 2.0 | +7.1 ± 0.4 |

From P[C@@H]1N=N[C@@]2(Br)OC[C@@H]1O2

| product | barrier (kcal/mol) | reaction energy (kcal/mol) |
|---|---|---|
| N#N.O=C(Br)OC/C=C/P | 29.9 ± 0.8 | -59.9 ± 0.7 |
| P[N+]1=C[C@@H]2CO[C@](Br)([N-]1)O2 | 43.0 ± 0.7 | +9.7 ± 0.7 |
| O=C[C@@H]1OC(Br)=NN[C@H]1P | 57.2 ± 0.7 | -7.4 ± 0.7 |
| OCC1OC(Br)=NN=C1P | 59.9 ± 0.7 | -3.0 ± 0.7 |